Hydrogen shift, calculated (gas phase, electronic energies; closed-shell steps only; from a machine-learned potential)

barrier, reaction energy in eV
- CC1=CN[C@H](C)[C@@H](C)C1 → CC1=C[NH2+]C(C)[C-](C)C1: 3.41 ± 0.03, +3.30 ± 0.03
- NC1[SiH2]CSCN1N → NC1[SiH-]CSC[NH+]1N: 2.60 ± 0.02, +1.80 ± 0.02
- CCC1=[NH+][BH2-]C1(C)C → CCC1NBC1(C)C: 1.70 ± 0.03, -0.74 ± 0.02
- CC(C)N1O[C@H](O)[C@H]1N → CC(C)[NH+]1O[C-](O)C1N: 3.32 ± 0.03, +2.48 ± 0.03
- CC1OC=CSC1=O → CC1=C([O-])[S+]=CCO1: 2.92 ± 0.02, +1.84 ± 0.09
- O=C=C1OCCNS1 → O=C=C1O[CH-]C[NH2+]S1: 3.41 ± 0.02, +3.23 ± 0.02